Calculated reactions, lowest barriers found (electronic energies, gas phase; reactants and products apart; closed-shell steps only; from a machine-learned potential)

**O=C(Br)C1=CN1.OC1C=C1CS**
* O=C(Br)[C@@]1([C@@H]2[C@@H](O)[C@H]2CS)C=N1, barrier 14 ± 4 kJ/mol, reaction energy -346 ± 4 kJ/mol
* O=C(Br)C1=N[C@@H]1[C@H]1[C@H](O)[C@@H]1CS, barrier 16 ± 4 kJ/mol, reaction energy -321 ± 4 kJ/mol

* * *

**C[C@@]12CCN[C@@H]1N2**
* CC1(CCN)C=N1, barrier 236 ± 2 kJ/mol, reaction energy 88 ± 2 kJ/mol
* CC1(N)C=NCC1, barrier 244 ± 2 kJ/mol, reaction energy -74 ± 2 kJ/mol
* CC1CCNC1=N, barrier 259 ± 9 kJ/mol, reaction energy -120 ± 2 kJ/mol
* CC1CCNC=N1, barrier 265 ± 2 kJ/mol, reaction energy -94 ± 2 kJ/mol
* C/C(C=N)=C/CN, barrier 330 ± 2 kJ/mol, reaction energy -15 ± 2 kJ/mol
* CC1CCN=CN1, barrier 370 ± 2 kJ/mol, reaction energy -95 ± 2 kJ/mol

* * *

**B/C=C(/C)CCS**
* C=[S+][BH2-]CC(=C)C, barrier 170 ± 2 kJ/mol, reaction energy 59 ± 2 kJ/mol
* CC1(CCS)BC1, barrier 220 ± 2 kJ/mol, reaction energy 74 ± 2 kJ/mol
* B/C=C(/C)C=C.S, barrier 295 ± 2 kJ/mol, reaction energy 74 ± 2 kJ/mol

* * *

**C=C/C=C1/CN1.N=c1o[nH][nH]oo1**
* C=C[C@@H](C1=NC1)[C@]1(N)ONNOO1, barrier 155 ± 4 kJ/mol, reaction energy -98 ± 4 kJ/mol

* * *

**C=C(N)C1=NC1.PN1OC1=C=S**
* [NH2+]=C(C/C([S-])=C1/ON1P)C1=NC1, barrier 3 ± 4 kJ/mol, reaction energy -104 ± 9 kJ/mol

* * *

**CP(C)/N=C/S**
* CP(C)NC=S, barrier 109 ± 2 kJ/mol, reaction energy -47 ± 2 kJ/mol
* C=PC.N=CS, barrier 254 ± 2 kJ/mol, reaction energy 150 ± 2 kJ/mol
* CP(C)N=C=S.[H][H], barrier 311 ± 2 kJ/mol, reaction energy 32 ± 2 kJ/mol